[1,2] shift of a group, calculated reaction energy and barrier (gas phase, no zero-point energy; closed-shell steps only)

(reaction energy, barrier; kcal/mol)
CN(C[N+](=O)[O-])C(=O)CN → CN(CON=O)C(=O)CN: 1 ± 1, 47 ± 1
CC(C)CN(C)C(=O)C[N+](=O)[O-] → CC(C)CN(C)C(=O)CON=O: 1 ± 1, 63 ± 1
C=[N+]=N[BH2-]C → BN(C)N=C: -37 ± 1, 51 ± 2
O=C(C=C1C=CC(=[N+]([O-])[O-])C=C1)C[N+](=O)[O-] → O=NOCC(=O)C=C1C=CC(=[N+]([O-])[O-])C=C1: 5 ± 1, 58 ± 2
CN(C[N+](=O)[O-])C(=O)CF → CN(CON=O)C(=O)CF: 0 ± 1, 48 ± 1
CC(=O)OCC(=O)N(C)C[N+](=O)[O-] → CC(=O)OCC(=O)N(C)CON=O: 1 ± 1, 50 ± 1